Calculated barriers (gas phase, electronic energies; machine-learned potential)

CC1(CCO)CC=C=NO1
- C=CC#N.CC(=O)CCO: activation energy 2 ± 1 kcal/mol
- C#CN=O.C=C(C)CCO: activation energy 53 ± 1 kcal/mol

O=C1CN=C1F
- C=NC(F)=C=O: activation energy 37 ± 1 kcal/mol
- O=C=C/N=C/F: activation energy 73 ± 1 kcal/mol
- FC1=N[C@@H]2O[C@H]12: activation energy 84 ± 1 kcal/mol
- [C-]#[N+]CC(=O)F: activation energy 85 ± 1 kcal/mol
- OC1=CN=C1F: activation energy 101 ± 1 kcal/mol

CC(=N)P(C)SCF
- C/P=C(/C)N.FC=S: activation energy 44 ± 1 kcal/mol
- C=S.CC(=N)P(C)F: activation energy 57 ± 1 kcal/mol
- C=PC(C)=N.FCS: activation energy 73 ± 1 kcal/mol
- C.CP(C#N)SCF: activation energy 99 ± 1 kcal/mol

C=C=NC(C)(C=C)CC
- CC/C(C)=C/CCC#N: activation energy 21 ± 1 kcal/mol
- C=C/C(C)=C\C.CC#N: activation energy 40 ± 1 kcal/mol
- C=C=C(C)CC.CC#N: activation energy 45 ± 1 kcal/mol
- C=C.C=C/N=C(\C)C=C: activation energy 55 ± 1 kcal/mol
- C=C.C=C=N/C(C)=C\C: activation energy 58 ± 1 kcal/mol
- CCC1(C)C=CC(C)=N1: activation energy 74 ± 1 kcal/mol
- CCC1(C)N=C2CC1C2: activation energy 79 ± 1 kcal/mol

NC(C(=O)Cl)C(=S)Cl
- Cl.N=CC(=S)Cl.[C-]#[O+]: activation energy 35 ± 1 kcal/mol
- Cl.NC(=C=O)C(=S)Cl: activation energy 46 ± 1 kcal/mol
- Cl.NC(=C=S)C(=O)Cl: activation energy 50 ± 1 kcal/mol
- Cl.O=C(Cl)C1NC1=S: activation energy 53 ± 1 kcal/mol
- N/C(C(=O)Cl)=C(/S)Cl: activation energy 53 ± 1 kcal/mol
- N/C(C(=S)Cl)=C(/O)Cl: activation energy 66 ± 1 kcal/mol

C=C(O)C1=C2C[C@@H]2[C@@H]1C
- C=C(O)C#CC/C=C\C: activation energy 27 ± 1 kcal/mol

O=COC1N=C=CN1
- N#C[CH-]/[NH+]=C/OC=O: activation energy 15 ± 2 kcal/mol
- C1=CNC=[N+]=1.O=C[O-]: activation energy 30 ± 2 kcal/mol
- N#CC(C=O)NC=O: activation energy 39 ± 2 kcal/mol
- O=C=O.c1c[nH]cn1: activation energy 47 ± 2 kcal/mol

BC(=C)C(Br)/C(C=O)=C\SC
- C=C1B[C@@H](SC)[C@@H](C=O)[C@@H]1Br: activation energy 31 ± 1 kcal/mol